Calculated reaction energies (gas phase, electronic energies; reactants and products apart; closed-shell steps only; ±3 kJ/mol)

{"reactant": "C/C(N)=N\\CS.NC(S)C=S", "reactions_kj_mol": [{"product": "C/C(N)=N\\C[SH+]C([S-])C(N)S", "reaction_energy": 49, "type": "addition"}, {"product": "C=C(N)N(CS)SCC(N)S", "reaction_energy": -4, "type": "addition"}]}

---

{"reactant": "C#CC(=C)Br.CP1=NC=1F", "reactions_kj_mol": [{"product": "CP1N2CC(Br)=C=CC21F", "reaction_energy": -92, "type": "[4+3] cycloaddition"}, {"product": "CP1N2C=C=C(Br)CC21F", "reaction_energy": -97, "type": "[4+3] cycloaddition"}, {"product": "C=C(Br)C#CP(C)/N=C/F", "reaction_energy": -202}]}

---

{"reactant": "CC1(N)CCCC(O)=C1N", "reactions_kj_mol": [{"product": "CCC/C(O)=C(/N)C(C)=N", "reaction_energy": 54}]}

---

{"reactant": "CC[SiH2]O.CP(S)CF", "reactions_kj_mol": [{"product": "CC[SiH](O)SP(C)CF.[H][H]", "reaction_energy": -66}, {"product": "CC[SiH](O)F.CP(C)S", "reaction_energy": -263}, {"product": "CC[SiH](O)S.CPCF", "reaction_energy": -53}, {"product": "C.CC[SiH2]OP(S)CF", "reaction_energy": -49}]}

---

{"reactant": "CC1(N)[C@@H]2N[C@H]21", "reactions_kj_mol": [{"product": "C/C(N)=C\\C=N", "reaction_energy": -215}, {"product": "CC(=N)C1CN1", "reaction_energy": -149}, {"product": "CC(=N)C1[CH-][NH2+]1", "reaction_energy": 60}]}

---

{"reactant": "CCC(C)/N=C(/N)OC", "reactions_kj_mol": [{"product": "CCC(C)NC(=N)OC", "reaction_energy": -21, "type": "[1,3] hydrogen shift"}, {"product": "CCC(C)N=C=N.CO", "reaction_energy": 89, "type": "loss of methanol"}, {"product": "C.CC/C(C)=N\\C(N)=O", "reaction_energy": -62, "type": "loss of methane"}, {"product": "C/C=N/C(N)OC.C=C", "reaction_energy": 151, "type": "loss of ethylene"}, {"product": "C=CCC.COC(=N)N", "reaction_energy": 65}]}